Computed reactions and barriers (gas phase, electronic energies; products apart; ±0.7 kcal/mol)

reactant: CN(C=[CH2:1])C(C=N)=[C:2]=O
product: C[N+]1=C[CH2:1][C:2]([O-])=C1C=N
bonds: formed C1-C2
barrier: 20.1 kcal/mol
reaction energy: -19.7 kcal/mol

reactant: C[N:2](C=[CH2:1])[C:3](=C=[O:4])C=N
product: C/[N:2]=C\[CH2:1][O:4]C#[C:3]C=N
bonds: broken N2-C3; formed C1-O4
barrier: 59.7 kcal/mol
reaction energy: 36.2 kcal/mol

reactant: C[N:2](C=[CH2:1])[C:3](=C=O)C=[NH:4]
product: C/[N:2]=C\[CH2:1][NH:4]C=[C:3]=C=O
bonds: broken N2-C3; formed C1-N4
barrier: 63.1 kcal/mol
reaction energy: 3.8 kcal/mol

reactant: CN(C(=C=O)C=[NH:3])[CH:2]=[CH2:1]
product: CN1C(=C=O)C=[N:3][CH:2]1[CH3:1]
bonds: broken N3-H4; formed C1-H4, C2-N3
barrier: 63.9 kcal/mol
reaction energy: -12.5 kcal/mol

reactant: C=C[N:1]([CH3:2])[C:3](=C=[O:4])C=N
product: C=C[N:1]=[CH2:2].N=C[C:3]#C[OH:4]
bonds: broken N1-C3, C2-H5; formed O4-H5
barrier: 70.5 kcal/mol
reaction energy: 47.2 kcal/mol

---

reactant: CC1(O[SH:3])N[C:2](=[CH2:1])OC(=O)O1
product: C[C@]12N[C@:2]([CH3:1])(OC(=O)O1)[S:3]O2
bonds: broken S3-H4; formed C1-H4, C2-S3
barrier: 35.8 kcal/mol
reaction energy: -19.7 kcal/mol

reactant: C=C1OC(=O)O[C:2](C)([O:3]S)[NH:1]1
product: C=C1OC(=O)O[C:2](C)=[N:1]1.S[OH:3]
bonds: broken N1-H4, C2-O3; formed O3-H4
barrier: 45.8 kcal/mol
reaction energy: 9.4 kcal/mol

reactant: C=C1NC(C)(O[SH:1])O[C:2](=O)[O:3]1
product: C=C(NC1(C)O[S:1][C:2](=O)O1)[OH:3]
bonds: broken S1-H4, C2-O3; formed S1-C2, O3-H4
barrier: 49.2 kcal/mol
reaction energy: -3.8 kcal/mol

reactant: CC1(OS)OC(=O)OC(=[CH2:1])[NH:2]1
product: CC1(OS)OC(=O)OC([CH3:1])=[N:2]1
bonds: broken N2-H3; formed C1-H3
barrier: 64.6 kcal/mol
reaction energy: -14.8 kcal/mol